Easiest reactions found, calculated (electronic energies, gas phase; reactants and products apart; closed-shell steps only)

# O=C=C=C1C(=O)CC12CO2
- O=C=C=C1C(=O)C=C1CO: activation energy 58.9 ± 0.5 kcal/mol, energy change -16.5 ± 0.4 kcal/mol
- O=C=C=C1CC(=O)CC1=O: activation energy 58.9 ± 2.0 kcal/mol, energy change -48.0 ± 0.4 kcal/mol
- O=C1C#CC(=O)CC(=O)C1: activation energy 59.6 ± 0.4 kcal/mol, energy change -28.6 ± 0.4 kcal/mol

# CN1[C@](C)(Br)[C@]12O[C@H]2O
- CN1C(=O)[C@@H](O)[C@@]1(C)Br: activation energy 26.7 ± 0.6 kcal/mol, energy change -54.6 ± 0.6 kcal/mol
- CN1[C@H](O)C(=O)[C@@]1(C)Br: activation energy 27.9 ± 0.6 kcal/mol, energy change -39.0 ± 0.6 kcal/mol
- CN1[C@@](O)(C=O)[C@@]1(C)Br: activation energy 35.0 ± 0.6 kcal/mol, energy change -27.1 ± 0.6 kcal/mol
- C/N=C1\[C@H](O)O[C@@]1(C)Br: activation energy 47.0 ± 0.6 kcal/mol, energy change -28.2 ± 0.6 kcal/mol

# CC1(C)NC(=S)C1N
- CC(C)=[NH+]/C([S-])=C/N: activation energy 32.8 ± 0.6 kcal/mol, energy change 20.3 ± 0.6 kcal/mol
- CC(C)=CN.N=C=S: activation energy 43.7 ± 0.6 kcal/mol, energy change 11.6 ± 0.6 kcal/mol
- CC1(C)N=C(S)C1N: activation energy 48.5 ± 0.6 kcal/mol, energy change 13.3 ± 0.6 kcal/mol
- CC(C)=[NH+]/C([S-])=C\N: activation energy 53.9 ± 0.6 kcal/mol, energy change 26.4 ± 0.6 kcal/mol

# NC(/C=C/O)CO
- NC(CO)CC=O: activation energy 62.5 ± 0.5 kcal/mol, energy change -6.0 ± 0.5 kcal/mol
- N[C@H]1CO[C@@H](O)C1: activation energy 66.9 ± 0.5 kcal/mol, energy change -13.8 ± 0.5 kcal/mol
- [H][H].[NH2+]=C(/C=C/O)C[O-]: activation energy 72.7 ± 0.5 kcal/mol, energy change 71.3 ± 0.5 kcal/mol
- C=C(N)/C=C/O.O: activation energy 75.2 ± 0.5 kcal/mol, energy change 5.1 ± 0.5 kcal/mol
- N[C@H]1CO[C@@H]1CO: activation energy 78.9 ± 0.5 kcal/mol, energy change 11.0 ± 0.5 kcal/mol
- N[C@H]1CO[C@H]1CO: activation energy 81.4 ± 0.5 kcal/mol, energy change 13.1 ± 0.5 kcal/mol

# OC(S)CC(F)F
- FC(F)CC=S.O: activation energy 42.7 ± 0.5 kcal/mol, energy change 15.2 ± 0.5 kcal/mol
- O=CCC(F)F.S: activation energy 50.5 ± 0.5 kcal/mol, energy change 14.1 ± 0.5 kcal/mol
- O/C=C/C(F)F.S: activation energy 66.0 ± 0.5 kcal/mol, energy change 20.9 ± 0.5 kcal/mol
- F.OC(S)/C=C/F: activation energy 70.5 ± 0.5 kcal/mol, energy change 24.5 ± 0.5 kcal/mol
- F.OC(S)/C=C\F: activation energy 70.8 ± 0.5 kcal/mol, energy change 24.1 ± 0.5 kcal/mol
- FC(F)/C=C/S.O: activation energy 70.9 ± 0.5 kcal/mol, energy change 16.6 ± 0.5 kcal/mol
- FC(F)/C=C\S.O: activation energy 71.6 ± 0.5 kcal/mol, energy change 17.4 ± 0.5 kcal/mol
- CC(F)F.OC=S: activation energy 83.0 ± 0.5 kcal/mol, energy change 9.4 ± 0.5 kcal/mol

# C=C(CC)C[SiH3]
- CCC1(C)C[SiH2]1: activation energy 54.7 ± 0.4 kcal/mol, energy change 10.4 ± 0.4 kcal/mol
- CCC1C[SiH2]C1: activation energy 67.3 ± 2.0 kcal/mol, energy change -4.5 ± 0.4 kcal/mol
- C=C1CC[SiH2]C1.[H][H]: activation energy 82.2 ± 0.4 kcal/mol, energy change 14.2 ± 0.4 kcal/mol
- C#CC[SiH3].CC: activation energy 114.6 ± 0.4 kcal/mol, energy change 35.4 ± 0.4 kcal/mol

# C=C=C1ON1C
- C=C1C(=O)N1C: activation energy 12.6 ± 2.1 kcal/mol, energy change -53.4 ± 0.4 kcal/mol

# C=C1NCPS1.CC(C)(N)S
- C=C(S)NCPNC(C)(C)S: activation energy 34.5 ± 0.8 kcal/mol, energy change 3.5 ± 0.8 kcal/mol
- CC(C)(N)SCC1NCPS1: activation energy 66.8 ± 0.8 kcal/mol, energy change -19.5 ± 0.8 kcal/mol